Easiest reactions found, calculated (gas phase, electronic energies; relative to separate molecules; products apart, ions in contact)

CC[SiH2]/C(C)=N/OCS

| product | barrier (kJ/mol) | reaction energy (kJ/mol) | kind |
|---|---|---|---|
| C=S.CC[SiH2]/C(C)=[NH+]/[O-] | 101 ± 3 | 117 ± 3 |  |
| CC[SiH2]/N=C(/C)OCS | 150 ± 3 | -180 ± 3 |  |
| C=S.CC[SiH2]/C(C)=N/O | 193 ± 3 | 84 ± 3 |  |
| C=S.CC[SiH2]C(C)N=O | 243 ± 3 | 156 ± 3 |  |
| CC/[SiH]=C(/C)NOCS | 262 ± 3 | 144 ± 3 | [1,3] hydrogen shift |

C/C(=C1\CCC=C=N1)C(C)S

| product | barrier (kJ/mol) | reaction energy (kJ/mol) | kind |
|---|---|---|---|
| C[C@H]1S[C@]1(C)C1=NC=CCC1 | 150 ± 4 | -180 ± 3 |  |
| C[C@H]1C2=[N+]([C-]=CCC2)S[C@H]1C | 218 ± 9 | 36 ± 3 |  |
| C/C(S)=C(/C)C1=NC=CCC1 | 244 ± 3 | -162 ± 3 | [1,5] hydrogen shift |
| C[C@H](S)[C@@]1(C)C2=N[C][C@@H]1CC2 | 273 ± 9 | 180 ± 3 | ring closure (ring of 5) |
| C=C(C1=NC=CCC1)C(C)S | 322 ± 3 | -157 ± 3 | [1,5] hydrogen shift |
| C/C=C1\CCC=C=N1.CC=S | 341 ± 3 | 107 ± 3 |  |

C[C@H]1NC[C@]1(CCCBr)N=O

| product | barrier (kJ/mol) | reaction energy (kJ/mol) | kind |
|---|---|---|---|
| C/C=N\C/C(CCCBr)=N\O | 122 ± 3 | -92 ± 3 |  |
| C=NC(C)/C(CCCBr)=N\O | 129 ± 3 | -91 ± 3 |  |
| C=CNC/C(CCCBr)=N/O | 197 ± 3 | -87 ± 3 |  |

CB1OC(C)NS1

| product | barrier (kJ/mol) | reaction energy (kJ/mol) | kind |
|---|---|---|---|
| C=CNSB(C)O | 202 ± 2 | 53 ± 2 |  |
| C[BH-]1OC(C)=[NH+]S1 | 232 ± 2 | 88 ± 2 | hydrogen shift |
| C=COB(C)SN | 309 ± 2 | 89 ± 2 |  |

C=N/C(C)=C(\CCCN)OC

| product | barrier (kJ/mol) | reaction energy (kJ/mol) | kind |
|---|---|---|---|
| C/N=C(C)\C(=C\CCN)OC | 167 ± 3 | 1 ± 3 | [1,5] hydrogen shift |
| CO[C@H]1C(C)=NC[C@H]1CCN | 339 ± 3 | -74 ± 3 |  |
| CO[C@H]1C[C@@H](CN)CN=C1C | 372 ± 3 | -84 ± 3 |  |
| C=N.C=N/C(C)=C(\CC)OC | 377 ± 9 | 104 ± 3 |  |

CC#CC(O)F

| product | barrier (kJ/mol) | reaction energy (kJ/mol) | kind |
|---|---|---|---|
| CC#CC=O.F | 188 ± 2 | 37 ± 2 | loss of hydrogen fluoride |
| CC(F)=C=CO | 236 ± 2 | 21 ± 2 | [1,3] shift of a group |
| C=C=C=CO.F | 273 ± 2 | 105 ± 2 | loss of hydrogen fluoride |
| CC(O)=C=CF | 298 ± 2 | 22 ± 2 | [1,3] shift of a group |
| C#CC.O=CF | 302 ± 2 | 27 ± 2 |  |
| CC1=CC(F)O1 | 437 ± 2 | -1 ± 2 |  |

BrC1=N[C@H]2C[C@@H]12.N=C=CCOF

| product | barrier (kJ/mol) | reaction energy (kJ/mol) | kind |
|---|---|---|---|
| FC1CC=[N+]=C1Br.N=C=CC[O-] | 102 ± 4 | -225 ± 9 |  |

C=CC1(N)CCC(C)=N1

| product | barrier (kJ/mol) | reaction energy (kJ/mol) | kind |
|---|---|---|---|
| CC1=CC[C@]2(N)[C@H](C)N12 | 208 ± 3 | 71 ± 3 |  |
| C=CC(=N)CCC(C)=N | 262 ± 3 | 42 ± 3 |  |
| C=CC1=NC(=C)CC1.N | 299 ± 3 | 60 ± 3 | loss of ammonia |
| C=[C-]C1([NH3+])CCC(C)=N1 | 309 ± 3 | 290 ± 3 | [1,3] hydrogen shift |
| C=CC(=N)/N=C(/C)CC | 386 ± 3 | 43 ± 3 |  |